[R]C=NOC(=O)CCN: computed barriers for 5 substituents R (electronic energies, gas phase; products apart; lowest routes found; from a machine-learned potential, ±0.8 kcal/mol)

R = propynyl: CC#C/C=N/OC(=O)CCN → CC#CC#N.NCCC(=O)O

| R | barrier (kcal/mol) | reaction energy (kcal/mol) |
|---|---|---|
| dimethylphosphino | 32.3 | -37.9 |
| H | 36.7 | -32.9 |
| cyclopropyl | 37.1 | -34.4 |
| propynyl | 38.7 | -35.3 |
| chloromethyl | 39.2 | -30.6 |